Easiest reactions found, calculated (gas phase, electronic energies; reactants and products apart)

reaction, reaction energy, barrier (kcal/mol)
C=NC(=S)OC.ClC1[BH2-][S+]1N=C1OOO1 -> C=N/C(OC)=[S+]/[BH2-]C(Cl)/[S+]=N/C(=O)O[O-] | -46.8 ± 2.3 | 15.0 ± 2.3
C=NC(=S)OC.ClC1[BH2-][S+]1N=C1OOO1 -> CO/C(S)=N/C[BH-]1C(Cl)[S+]1N=C1OOO1 | -27.9 ± 1.1 | 20.7 ± 1.1
C=C(C)C(Br)CC(=O)O -> Br.C=C(C)/C=C/C(=O)O | 14.7 ± 0.7 | 48.1 ± 0.6
C=C(C)C(Br)CC(=O)O -> CC1(C)OC(=O)CC1Br | -10.2 ± 0.6 | 55.3 ± 0.6
C=C(C)C(Br)CC(=O)O -> C=C1CC(O)(O)CC1Br | 9.9 ± 0.6 | 60.5 ± 0.6
C=C(C)C(Br)CC(=O)O -> C=C(O)OC/C(C)=C\Br | 36.6 ± 0.6 | 63.0 ± 0.6
C=C(C)C(Br)CC(=O)O -> C[C@@H]1COC(=O)C[C@@H]1Br | -3.7 ± 0.6 | 68.8 ± 0.7
C=C(C)C(Br)CC(=O)O -> C[C@@H]1COC(=O)C[C@H]1Br | -3.9 ± 0.6 | 71.1 ± 0.6
C=C(C)C(Br)CC(=O)O -> C=C(C)C(Br)C=C(O)O | 24.4 ± 0.6 | 74.7 ± 0.6
C=C(C)C(Br)CC(=O)O -> C=C(C)C(C)Br.O=C=O | -6.2 ± 0.6 | 76.0 ± 0.6